Computed reactions, easiest found (gas phase, no zero-point energy; products apart; closed-shell steps only)

From CC(=O)/C=C\[SiH3]
→ CC1=CC[SiH2]O1: reaction energy -146 ± 2 kJ/mol, barrier 143 ± 2 kJ/mol
→ C/C(O)=C/C=[SiH2]: reaction energy 106 ± 2 kJ/mol, barrier 178 ± 2 kJ/mol
→ CC1C=C[SiH2]O1: reaction energy -134 ± 2 kJ/mol, barrier 243 ± 2 kJ/mol


From CS/C=C/C(C)=O
→ C=C(O)/C=C/SC: reaction energy 47 ± 2 kJ/mol, barrier 279 ± 2 kJ/mol
→ [CH2-]/[S+]=C/CC(C)=O: reaction energy 161 ± 2 kJ/mol, barrier 356 ± 9 kJ/mol


From CS/C=C/C(=O)CBr
→ O/C(=C\C1CS1)CBr: reaction energy 34 ± 2 kJ/mol, barrier 259 ± 2 kJ/mol
→ CS/C=C/C(O)=C\Br: reaction energy 48 ± 2 kJ/mol, barrier 263 ± 2 kJ/mol
→ CSC=C=C(O)CBr: reaction energy 103 ± 2 kJ/mol, barrier 298 ± 2 kJ/mol
→ C/[S+]=C/C/C([O-])=C\Br: reaction energy 232 ± 9 kJ/mol, barrier 325 ± 2 kJ/mol
→ [CH2-]/[S+]=C/CC(=O)CBr: reaction energy 161 ± 2 kJ/mol, barrier 358 ± 9 kJ/mol


From O=C(/C=C/C1CC1)Cc1ccco1
→ C=CC/C=C/C(=O)Cc1ccco1: reaction energy -14 ± 2 kJ/mol, barrier 253 ± 9 kJ/mol


From O=C(/C=C/CO)CBr
→ OCC1C=C(CBr)O1: reaction energy 98 ± 2 kJ/mol, barrier 210 ± 2 kJ/mol
→ O=C(CBr)CC1CO1: reaction energy 49 ± 2 kJ/mol, barrier 291 ± 2 kJ/mol
→ OCC=C=C(O)CBr: reaction energy 105 ± 2 kJ/mol, barrier 305 ± 2 kJ/mol
→ C=C=CC(=O)CBr.O: reaction energy 91 ± 2 kJ/mol, barrier 320 ± 2 kJ/mol
→ O/C=C/C=C(/O)CBr: reaction energy 14 ± 2 kJ/mol, barrier 365 ± 2 kJ/mol
→ C=CC(=O)CBr.C=O: reaction energy 88 ± 2 kJ/mol, barrier 401 ± 2 kJ/mol


From C=CCC(=O)/C=C\C1CO1
→ C=CCC(=O)/C=C\C(C)=O: reaction energy -106 ± 2 kJ/mol, barrier 256 ± 9 kJ/mol


From CC(=O)/C=C\S
→ C/C(O)=C/C=S: reaction energy -8 ± 2 kJ/mol, barrier 18 ± 2 kJ/mol
→ C.O=C=CC=S: reaction energy 94 ± 2 kJ/mol, barrier 272 ± 2 kJ/mol
→ C=C(O)/C=C\S: reaction energy 59 ± 2 kJ/mol, barrier 294 ± 2 kJ/mol
→ CC(O)=C=CS: reaction energy 120 ± 2 kJ/mol, barrier 295 ± 2 kJ/mol


From CS(=O)CC(=O)/C=C/CF
→ C=C(O)/C=C/CF.C=S=O: reaction energy 105 ± 3 kJ/mol, barrier 186 ± 3 kJ/mol
→ C[S+](O)/C=C([O-])\C=C\CF: reaction energy 81 ± 3 kJ/mol, barrier 195 ± 3 kJ/mol
→ [CH2-][S+](C)OC(C=C=O)CF: reaction energy 171 ± 3 kJ/mol, barrier 214 ± 3 kJ/mol
→ [CH2-][S+](O)CC(=O)/C=C/CF: reaction energy 129 ± 3 kJ/mol, barrier 223 ± 3 kJ/mol
→ [CH2-][S+]1CC(=O)CC(CF)O1: reaction energy 85 ± 3 kJ/mol, barrier 250 ± 3 kJ/mol
→ [CH2-][S+]1CC(O)(/C=C/CF)O1: reaction energy 137 ± 3 kJ/mol, barrier 256 ± 3 kJ/mol
→ CS(=O)CC(O)=C=CCF: reaction energy 101 ± 3 kJ/mol, barrier 266 ± 3 kJ/mol
→ CS(=O)C1C(=O)CC1CF: reaction energy 10 ± 3 kJ/mol, barrier 346 ± 3 kJ/mol